Lowest calculated barriers found (gas phase, no zero-point energy; reactants and products apart; closed-shell steps only; machine-learned potential)

**CCC1=CC1=O.O=C=C=C(S)S**

| product | barrier (kcal/mol) | reaction energy (kcal/mol) |
|---|---|---|
| CC[C@@H]1C(=O)[C@H]1C(=C=O)C(=S)S | 13.6 ± 0.8 | -43.8 ± 0.8 |
| CCC1=CC1(O)SC(S)=C=C=O | 16.4 ± 0.9 | -10.2 ± 0.8 |


**FC(=S)N1CCC1**

| product | barrier (kcal/mol) | reaction energy (kcal/mol) |
|---|---|---|
| C=CC/N=C(/F)S | 59.5 ± 2.1 | 6.6 ± 0.5 |
| C=C.FC1=NCS1 | 67.3 ± 0.5 | 29.7 ± 0.5 |
| FC1=NCCCS1 | 70.1 ± 0.5 | -16.2 ± 0.5 |
| F.S=C1C2CCN12 | 78.8 ± 0.5 | 47.1 ± 0.5 |
| FCCCN=C=S | 84.0 ± 0.6 | -12.0 ± 0.5 |


**COCCC(=N)c1ccc(OC)cc1**

| product | barrier (kcal/mol) | reaction energy (kcal/mol) |
|---|---|---|
| C=O.CCC(=N)c1ccc(OC)cc1 | 89.2 ± 2.2 | 8.8 ± 1.0 |


**N#Cc1ccc(CC=N)cc1**

| product | barrier (kcal/mol) | reaction energy (kcal/mol) |
|---|---|---|
| C#N.C=C1C=CC(C#N)=CC1 | 59.9 ± 0.8 | 40.0 ± 0.8 |
| N#CC1=C[C@@H]2[C@H](C=N)[C@@H]2C=C1 | 77.9 ± 2.1 | 35.5 ± 0.8 |
| N#C[C@]12C=C[C@]3(C=C1)C[C@@H]3N2 | 85.6 ± 0.8 | 83.9 ± 0.8 |
| C#N.Cc1ccc(C#N)cc1 | 97.8 ± 0.9 | 7.7 ± 0.8 |
| N#CC1=CC=C2CC=NC2C1 | 100.9 ± 0.8 | 17.5 ± 0.8 |